Computed reactions and their energies (gas phase, electronic energies; relative to separate molecules; ±3 kJ/mol)

reaction, reaction energy (kJ/mol)
BC.C=C(C)C1C=CCC1 >> C=C(C)[C@@H]1CCC[C@@H]1BC  -129
BC.C=C(C)C1C=CCC1 >> BCC[C@@H](C)[C@@H]1C=CCC1  -79